Calculated reactions, lowest barriers found (gas phase, no zero-point energy; products apart; closed-shell steps only; machine-learned potential)

# C=C(C)S/C(S)=C(\N)CC
- C=CC.CCC(=N)C(=S)S: Ea = 56.3 ± 0.7 kcal/mol, ΔE +18.7 ± 0.7 kcal/mol  (loss of propene)

---

# C=C[C@H](N=C=O)[C@H]1CO1
- C=CC(N=C=O)C(C)=O: Ea = 60.8 ± 2.1 kcal/mol, ΔE -28.2 ± 0.6 kcal/mol
- C=C/C(=C/CO)N=C=O: Ea = 63.3 ± 0.6 kcal/mol, ΔE -16.6 ± 0.6 kcal/mol
- O=C1CCC(C2CO2)=N1: Ea = 63.4 ± 0.6 kcal/mol, ΔE -13.2 ± 0.6 kcal/mol
- C=C=CC1CO1.N#CO: Ea = 71.9 ± 0.6 kcal/mol, ΔE +52.3 ± 0.7 kcal/mol
- O=C=N[C@H]1[C@H]2C[C@]12CO: Ea = 72.1 ± 0.6 kcal/mol, ΔE +11.3 ± 0.6 kcal/mol
- C=C=CC1CO1.N=C=O: Ea = 82.2 ± 0.7 kcal/mol, ΔE +27.7 ± 0.6 kcal/mol  (loss of isocyanic acid)

---

# CNC(C)(C)CC#N
- C=C=N.CN=C(C)C: Ea = 49.6 ± 0.6 kcal/mol, ΔE +43.5 ± 0.6 kcal/mol
- CC(C)=CC#N.CN: Ea = 55.7 ± 0.6 kcal/mol, ΔE +16.4 ± 0.6 kcal/mol  (loss of methylamine)
- C=C=NC(C)(C)NC: Ea = 61.7 ± 0.6 kcal/mol, ΔE +27.4 ± 0.6 kcal/mol  ([1,3] shift of a group)
- C=C(C)NC.C=C=N: Ea = 62.7 ± 0.6 kcal/mol, ΔE +45.9 ± 0.6 kcal/mol
- C=C(C)CC#N.CN: Ea = 69.1 ± 0.6 kcal/mol, ΔE +21.2 ± 0.6 kcal/mol  (loss of methylamine)
- CN1C(=N)CC1(C)C: Ea = 86.9 ± 0.6 kcal/mol, ΔE +8.9 ± 0.6 kcal/mol
- CNC(C)(C)C=C=N: Ea = 95.9 ± 0.6 kcal/mol, ΔE +27.9 ± 0.6 kcal/mol
- CC1(C)CC(=N)CN1: Ea = 98.9 ± 0.6 kcal/mol, ΔE +0.6 ± 0.6 kcal/mol

---

# NN=C=N[C@]1(O)C(=S)[C@@H]1[SiH3]
- N/N=C1N=C(O)/C(=C/[SiH3])S/1: Ea = 8.8 ± 0.7 kcal/mol, ΔE -64.5 ± 0.7 kcal/mol  ([3,3] sigmatropic shift)
- NN=C=NC(=O)/C(S)=C\[SiH3]: Ea = 9.0 ± 0.7 kcal/mol, ΔE -36.7 ± 0.7 kcal/mol
- NN=C=NC(O)(C=[SiH2])C=S: Ea = 33.0 ± 0.7 kcal/mol, ΔE +0.6 ± 0.7 kcal/mol
- N#CN(N)SC1=C(O)C1[SiH3]: Ea = 35.9 ± 0.7 kcal/mol, ΔE +18.8 ± 0.7 kcal/mol  ([3,3] sigmatropic shift)
- N#CNN.O=C1C(=S)C1[SiH3]: Ea = 39.7 ± 0.7 kcal/mol, ΔE +15.5 ± 0.7 kcal/mol